Lowest calculated barriers found (gas phase, no zero-point energy; products apart; closed-shell steps only)

# CC(=O)OC(Br)CCC#N

| product | barrier (kJ/mol) | reaction energy (kJ/mol) |
|---|---|---|
| CC(=O)O.N#CC/C=C\Br | 236 ± 3 | +75 ± 3 |
| CC(=O)O.N#CC/C=C/Br | 239 ± 3 | +75 ± 3 |
| C[C@@]1(O)N=C=CC[C@@H](Br)O1 | 276 ± 3 | +209 ± 3 |
| C[C@@]1(O)N=C=CC[C@H](Br)O1 | 285 ± 3 | +214 ± 3 |
| C[C@@]1(O)O[C@@H](Br)C[C@H]1C#N | 313 ± 3 | +28 ± 3 |
| C=C(O)OC(Br)CCC#N | 321 ± 3 | +109 ± 3 |
| CC(=O)[C@@H](C#N)C[C@H](O)Br | 366 ± 3 | +43 ± 3 |
| CC(=O)OC(Br)CC=C=N | 385 ± 3 | +109 ± 3 |
| C[C]O.N#CCCC(=O)Br | 404 ± 3 | +302 ± 3 |

# CNSC=C=S

| product | barrier (kJ/mol) | reaction energy (kJ/mol) |
|---|---|---|
| C[NH+]1SC=C1[S-] | 61 ± 2 | +49 ± 2 |
| C=N.S=CC=S | 172 ± 9 | +38 ± 2 |
| CN.S=C=C=S | 180 ± 2 | +89 ± 9 |
| CNSC1=CS1 | 238 ± 9 | +104 ± 2 |

# CCN1C=C1OC(=O)F

| product | barrier (kJ/mol) | reaction energy (kJ/mol) |
|---|---|---|
| CCN=C=COC(=O)F | 53 ± 3 | -203 ± 3 |
| CC/N=C\[C]OC(=O)F | 75 ± 3 | -10 ± 3 |
| C=C.O=C(F)OC1=NC1 | 118 ± 3 | -49 ± 3 |
| C=C.O=C(F)OC1C=N1 | 131 ± 3 | -72 ± 3 |

# C=CCCC(C=C)CC(C)=O

| product | barrier (kJ/mol) | reaction energy (kJ/mol) |
|---|---|---|
| CC(=O)C[C@@H]1CC=CC[C@H]1C | 209 ± 2 | -100 ± 2 |
| C=C[C@@H]1C=C(C)O[C@H](C)CC1 | 216 ± 2 | -5 ± 2 |
| C=CCC[C@@H]1CC(=C)O[C@@H]1C | 232 ± 2 | -5 ± 2 |
| C=CCC/C=C\COC(=C)C | 232 ± 2 | +82 ± 2 |
| C=CCC[C@@H]1C=C(C)O[C@@H]1C | 287 ± 2 | -9 ± 2 |
| C=CCCC(C=C)CC(=C)O | 297 ± 2 | +55 ± 2 |
| C=C[C@@H]1CC[C@H](C)[C@H]1C(C)=O | 338 ± 2 | -78 ± 2 |
| C.C=CCCC(C=C)C=C=O | 379 ± 2 | +114 ± 2 |

# C=C[C@@H](C[C@H](C=C)C(F)(F)F)C1CC1

| product | barrier (kJ/mol) | reaction energy (kJ/mol) |
|---|---|---|
| C=CC[C@@H](C=C)C[C@H](C=C)C(F)(F)F | 303 ± 9 | -18 ± 4 |

# CO[C@@H]1CO[C@@H](P(C)(C)=O)C1

| product | barrier (kJ/mol) | reaction energy (kJ/mol) |
|---|---|---|
| C=P(C)(O)C1CC(OC)CO1 | 249 ± 3 | +160 ± 3 |
| COC1COC(=P(C)(C)O)C1 | 272 ± 3 | +173 ± 3 |
| C=C(CC(O)P(C)(C)=O)OC | 371 ± 3 | +4 ± 3 |
| C.COC1CO/C(=[P+](/C)[O-])C1 | 417 ± 3 | +191 ± 3 |